Lowest calculated barriers found (gas phase, no zero-point energy; products apart; machine-learned potential)

{"reactant": "CS/C(O)=C(\\C)F", "reactions_kcal_mol": [{"product": "CC(F)=C=O.CS", "reaction_energy": 29.4, "barrier": 50.7, "error": 0.5, "type": "loss of methanethiol"}, {"product": "CC(C)(F)C(O)=S", "reaction_energy": -19.2, "barrier": 66.5, "error": 2.1, "type": "[1,3] shift of a group"}, {"product": "C=C=C(O)SC.F", "reaction_energy": 29.0, "barrier": 76.0, "error": 0.5, "type": "loss of hydrogen fluoride"}, {"product": "C=C(F)C(=O)SC.[H][H]", "reaction_energy": 17.1, "barrier": 84.2, "error": 0.5, "type": "loss of hydrogen"}]}
{"reactant": "CC(=N)CN(C)C(C)=O", "reactions_kcal_mol": [{"product": "C=C1CN(C)C(C)(O)N1", "reaction_energy": 12.4, "barrier": 54.5, "error": 0.7}, {"product": "CC(=O)N(C)/C=C(\\C)N", "reaction_energy": 2.5, "barrier": 64.8, "error": 0.6, "type": "[1,3] hydrogen shift"}, {"product": "C=C(C)NO/C(C)=N\\C", "reaction_energy": 60.1, "barrier": 78.9, "error": 0.6, "type": "[3,3] sigmatropic shift"}, {"product": "C.CC(=O)N(C)CC#N", "reaction_energy": 7.6, "barrier": 100.5, "error": 0.7, "type": "loss of methane"}]}